Reactions found by calculation (electronic energies, gas phase; relative to separate molecules; products apart, ions in contact)

reactant: C[C:2]1=[CH:1]C1.c1cc[cH:4]c([OH:3])c1
product: C[C:2]1([CH:4]2C=CC=CC2=[O:3])C[CH2:1]1
bonds: broken O3–H5; formed C1–H5, C2–C4
barrier: 98 ± 2 kJ/mol
reaction energy: -124 ± 2 kJ/mol

reactant: C[C:2]1=[CH:1]C1.Oc1c[cH:4]cc[cH:3]1
product: C[C@@:2]12C[C@@H:1]1[C@H:4]1C=C[C@@H:3]2C(O)=C1
bonds: formed C1–C4, C2–C3
barrier: 108 ± 2 kJ/mol
reaction energy: -79 ± 2 kJ/mol

reactant: CC1=[CH:1][CH2:2]1.Oc1ccc[cH:3][cH:4]1
product: CC1=[CH:2][C@@H:1]1[C@@H:4]1C(O)=CC=C[CH2:3]1
bonds: broken C2–H5; formed C1–C4, H5–C3
barrier: 192 ± 2 kJ/mol
reaction energy: +27 ± 2 kJ/mol

reactant: CC/[CH:1]=C(\C)[CH:2](C1CC1)[S:3][CH3:4]
product: CC[CH2:1]/C(C)=[CH:2]/C1CC1.[S:3]=[CH2:4]
bonds: broken C2–S3, C4–H5; formed C1–H5
barrier: 176 ± 3 kJ/mol
reaction energy: +121 ± 3 kJ/mol

reactant: CSC(/C(=C/[CH2:2][CH3:1])[CH3:3])C1CC1
product: CSC(C(C=[CH2:2])=[CH2:3])C1CC1.[CH4:1]
bonds: broken C1–C2, C3–H4; formed C1–H4
barrier: 350 ± 9 kJ/mol
reaction energy: +89 ± 3 kJ/mol

reactant: C[C@@H]1CO[C@:1]1([CH3:2])[Cl:3]
product: CC1CO[C:1]1=[CH2:2].[ClH:3]
bonds: broken C1–Cl3, C2–H4; formed Cl3–H4
barrier: 149 ± 2 kJ/mol
reaction energy: +90 ± 2 kJ/mol

reactant: C[C@@H]1[CH2:1][O:2][C@:3]1(C)[Cl:4]
product: CC([CH2:1][Cl:4])[C:3](C)=[O:2]
bonds: broken C1–O2, C3–Cl4; formed C1–Cl4
barrier: 258 ± 2 kJ/mol
reaction energy: -77 ± 2 kJ/mol

reactant: C[C@@H:1]1[CH2:2][O:3][C@:4]1(C)Cl
product: C[C:4](Cl)=[O:3].C[CH:1]=[CH2:2]
bonds: broken C1–C4, C2–O3
barrier: 266 ± 2 kJ/mol
reaction energy: +2 ± 2 kJ/mol

reactant: C[C@@H:1]1[CH2:2][O:3][C@:4]1(C)Cl
product: C/[CH:1]=[C:4](/C)Cl.[CH2:2]=[O:3]
bonds: broken C1–C2, O3–C4
barrier: 272 ± 9 kJ/mol
reaction energy: +64 ± 2 kJ/mol

reactant: C[C@@H:1]1C[O:2][C@:3]1(C)[Cl:4]
product: C[C:1]1=[C:3](C)[OH+:2]C1.[Cl-:4]
bonds: broken C1–H5, C3–Cl4; formed O2–H5
barrier: 382 ± 2 kJ/mol
reaction energy: +276 ± 2 kJ/mol

reactant: O=C(O)C1=[CH:1][CH2:2]1.c1c[cH:3][cH:4][nH]1
product: O=C(O)C1=[CH:2][C@H:1]1[C@@H:3]1C=CN[CH2:4]1
bonds: broken C2–H5; formed C1–C3, H5–C4
barrier: 146 ± 3 kJ/mol
reaction energy: 0 ± 3 kJ/mol

reactant: O=C(O)[C:2]1=[CH:1]C1.c1c[nH:4]c[cH:3]1
product: O=C(O)[C@@H:2]1C[C@H:1]1[C@@H:3]1C=C[N:4]=C1
bonds: broken N4–H5; formed C1–C3, C2–H5
barrier: 148 ± 3 kJ/mol
reaction energy: -157 ± 3 kJ/mol

reactant: O=C(O)[C:2]1=[CH:1]C1.c1c[nH:4]c[cH:3]1
product: O=C(O)[C:2]1([CH:3]2C=C[N:4]=C2)C[CH2:1]1
bonds: broken N4–H5; formed C1–H5, C2–C3
barrier: 166 ± 3 kJ/mol
reaction energy: -157 ± 3 kJ/mol

reactant: O[C:1](C1=CC1)=[O:2].c1c[cH:4][nH][cH:3]1
product: O[C@:1]1(C2=CC2)[O:2][C@@H:3]2C=C[C@H:4]1N2
bonds: formed C1–C4, O2–C3
barrier: 167 ± 3 kJ/mol
reaction energy: +118 ± 3 kJ/mol

reactant: O[C:1](C1=CC1)=[O:2].c1c[nH:4]c[cH:3]1
product: O[C:1](C1=CC1)([OH:2])[CH:3]1C=C[N:4]=C1
bonds: broken N4–H5; formed C1–C3, O2–H5
barrier: 195 ± 3 kJ/mol
reaction energy: +71 ± 3 kJ/mol